Ring opening, calculated barrier (gas phase, no zero-point energy; machine-learned potential)

(barrier; eV)
- C=C(C)C1=CPC1 → C=C(C)C(=C)C=P: 1.21 ± 0.02
- CC1(C#N)CC=C1P → C=C/C(P)=C(/C)C#N: 1.53 ± 0.03
- C[C@H]1C=C[C@]1(N)F → C/C=C/C=C(\N)F: 1.60 ± 0.02
- CC12CN1C=CC(=O)O2 → [CH2-][n+]1ccc(=O)oc1C: 1.74 ± 0.03
- OCC[C@H]1O[C@H]1c1cccs1 → [O-]C(/C=C1/C=CC=[S+]1)CCO: 1.97 ± 0.09
- C=C[C@H]1O[C@H]1C → C=C[CH-]/[O+]=C/C: 2.39 ± 0.09